Easiest reactions found, calculated (electronic energies, gas phase; reactants and products apart; closed-shell steps only; from a machine-learned potential)

product, reaction energy, barrier (kcal/mol)

# C=C(COCN)/C(N)=C\P
C=C(C)/C(N)=C\P.NC=O	-11 ± 1	46 ± 1
C=C(COCN)C1(N)CP1	+4 ± 1	48 ± 1
C/C(COCN)=C(/N)C=P	-1 ± 1	54 ± 2  ([1,5] hydrogen shift)
C=C(CO)/C(N)=C\P.C=N	+20 ± 1	61 ± 1
C=C(COCN)C(=N)CP	-1 ± 1	64 ± 1  ([1,3] hydrogen shift)

---

# CC/C(OO)=C(/O)CN
CC=C=C(O)CN.OO	+33 ± 1	79 ± 1

---

# CCC/C(C)=C/ON
C=C(CCC)CON	+4 ± 1	73 ± 2

---

# C=CCC(=C)C.SC#CC1CC1
C=CCC(=C)C/C(S)=C/C1CC1	-36 ± 1	34 ± 1  (addition)
C=C(C)CCCSC#CC1CC1	-25 ± 1	47 ± 2  (addition)

---

# C=NCP(C)C.CC(=N)C(C)Cl
C[C@@H](Cl)[C@@](C)(N)C/N=C/P(C)C	-22 ± 1	33 ± 1  (addition)
C/C(=N/CNCP(C)C)C(C)Cl	-11 ± 1	47 ± 1  (addition)
C=C(NN(C)CP(C)C)C(C)Cl	+8 ± 1	54 ± 1  (addition)

---

# C[C@@H](O)[C@](F)(Cl)/C=C\F
CC(O)C(F)=C=CF.Cl	+35 ± 1	49 ± 1  (loss of hydrogen chloride)
CC=O.FC/C=C(/F)Cl	+18 ± 1	59 ± 1  (loss of acetaldehyde)
C[C@H]1O[C@H](F)C[C@@]1(F)Cl	-20 ± 1	64 ± 1
C/C(O)=C(Cl)/C=C\F.F	+9 ± 1	69 ± 1  (loss of hydrogen fluoride)
C=CO.FC/C=C(/F)Cl	+27 ± 1	69 ± 1
CC(O)C(Cl)=C=CF.F	+29 ± 1	74 ± 1  (loss of hydrogen fluoride)
C[C@H]1O[C@@H](CF)[C@@]1(F)Cl	+7 ± 1	79 ± 1
C[C@H]1O[C@H](CF)[C@@]1(F)Cl	+7 ± 1	80 ± 1

---

# CC(=O)OC(=[NH2+])CBr
CC(=O)[NH2+]C(=O)CBr	+23 ± 1	32 ± 1  ([1,3] shift of a group)

---

# C=C1C=NC(C)(OC)N1N
C=C1CN=C(C)N1N.C=O	+11 ± 1	45 ± 1  (loss of formaldehyde)
CO/C(C)=N/C1C/C1=N\N	+28 ± 1	61 ± 1  ([3,3] sigmatropic shift)
C=C(/N=C\C(C)=N\N)OC	+15 ± 1	63 ± 1
CCC(/C=N\C(C)=O)=N\N	-12 ± 1	81 ± 2

---

# C=C1CPC1C.ClC1=CCSS1
C[C@@H]1PC[C@@]1(C)[C@]1(Cl)C=CSS1	-31 ± 1	36 ± 1  (addition)
C[C@@H]1PC[C@]1(C)[C@]1(Cl)C=CSS1	-27 ± 1	40 ± 1  (addition)
C[C@@H]1PC[C@@]12CSCC=C(Cl)S2	-24 ± 1	43 ± 3

---

# C=CCCC#N.FCOCS
C=CCCC=N.FCOC=S	+12 ± 1	55 ± 1
N#CCCCCSCOCF	-22 ± 1	56 ± 1  (addition)
C=CCC[C]NSCOCF	+45 ± 1	58 ± 1  (addition)
N#CCCC(CF)COCS	-19 ± 1	90 ± 1
N#CCCC(CCF)OCS	-20 ± 1	90 ± 1
C=CCCC(=N)C(S)OCF	-5 ± 1	93 ± 1  (addition)

---

# CO/C(C)=C(\F)CN
C=C(F)C(=C)OC.N	+8 ± 1	60 ± 1  (loss of ammonia)
COC(C)=C=CN.F	+17 ± 1	73 ± 1  (loss of hydrogen fluoride)
C=N.CO/C(C)=C/F	+23 ± 1	79 ± 2
C=C=C(F)CN.CO	+32 ± 1	80 ± 1  (loss of methanol)
C=N.CO/C(C)=C\F	+24 ± 1	95 ± 1

---

# C[Si](C)(Cl)C[N+](=O)[O-]
C=[N+]([O-])O[Si](C)(C)Cl	-8 ± 1	29 ± 1  ([1,3] shift of a group)
C[Si](C)(Cl)/C=[N+](/[O-])O	+11 ± 1	60 ± 1  ([1,3] hydrogen shift)
C[Si](C)(Cl)CON=O	+6 ± 1	68 ± 1  ([1,2] shift of a group)